Loss of methylamine, calculated (gas phase, electronic energies; products apart; closed-shell steps only; machine-learned potential, ±0.6 kcal/mol)

(barrier, reaction energy; kcal/mol)
- CNS/C=C(/C=N)CF → CN.N=C/C(C=S)=C/F: 51, 11
- CNC(O)C(C)(C)NC → CN.CNC(C)(C)C=O: 39, 16
- CN[C@H](O)[C@@H](C)CN(C)N → CC(C=O)CN(C)N.CN: 45, 14
- COC1(N)CCOCS1 → CN.O=C1CCOCS1: 70, 5
- C/C=C/C(=C/N(C)C)NC → C=CC=C=CN(C)C.CN: 84, 34
- N=C(CN)CCF → CN.N#CCCF: 87, 7
- CNC(N)C(=O)C(C)C → CC(C)C(=O)C=N.CN: 51, 18
- CCP[C@H](CS)[C@H](S)CN → CCPC(C=S)CS.CN: 76, 22
- CNC(CN)PO → C/N=C\PO.CN: 103, 23
- CNC(C)(N)C=S → CC(=N)C=S.CN: 57, 14
- CNC(N)(C=N)C=O → CN.N=CC(=N)C=O: 51, 17